Calculated reactions, lowest barriers found (electronic energies, gas phase; reactants and products apart; closed-shell steps only)

reactant: C=NN(SCF)/C(F)=C/CC
product: C#N.CCC/C(F)=N/SCF
barrier: 127 ± 3 kJ/mol
reaction energy: -115 ± 3 kJ/mol

reactant: C=NN(SCF)/C(F)=C/CC
product: C=N/N=C(\F)CCC.FC=S
barrier: 145 ± 3 kJ/mol
reaction energy: -11 ± 3 kJ/mol

reactant: C=NN(SCF)/C(F)=C/CC
product: CC/C=C(F)/N=N/C.FC=S
barrier: 178 ± 3 kJ/mol
reaction energy: 36 ± 3 kJ/mol

reactant: C=NN(SCF)/C(F)=C/CC
product: C=NN/C(F)=C/CC.FC=S
barrier: 277 ± 3 kJ/mol
reaction energy: 39 ± 3 kJ/mol

* * *

reactant: CC(C)C=O.Oc1ccccc1
product: CC(C)[C@@H](O)[C@H]1C=CC=CC1=O
barrier: 106 ± 2 kJ/mol
reaction energy: 10 ± 2 kJ/mol

reactant: CC(C)C=O.Oc1ccccc1
product: CC(C)C(O)Oc1ccccc1
barrier: 146 ± 2 kJ/mol
reaction energy: -51 ± 2 kJ/mol

reactant: CC(C)C=O.Oc1ccccc1
product: CC(C)[C@@H]1O[C@]2(O)C=C[C@H]1C=C2
barrier: 164 ± 2 kJ/mol
reaction energy: 79 ± 2 kJ/mol

reactant: CC(C)C=O.Oc1ccccc1
product: CC(C)=COC1(O)C=CC=CC1
barrier: 210 ± 2 kJ/mol
reaction energy: 89 ± 2 kJ/mol

reactant: CC(C)C=O.Oc1ccccc1
product: CC(C)=COC1CC=CC=C1O
barrier: 214 ± 2 kJ/mol
reaction energy: 96 ± 2 kJ/mol

reactant: CC(C)C=O.Oc1ccccc1
product: CC(C)=COC1C=CC=C(O)C1
barrier: 224 ± 2 kJ/mol
reaction energy: 100 ± 2 kJ/mol

reactant: CC(C)C=O.Oc1ccccc1
product: CC(C)=COC1C=CC(O)=CC1
barrier: 233 ± 2 kJ/mol
reaction energy: 108 ± 2 kJ/mol

reactant: CC(C)C=O.Oc1ccccc1
product: CC(C)C(=O)C1C=CCC=C1O
barrier: 238 ± 2 kJ/mol
reaction energy: 18 ± 2 kJ/mol

reactant: CC(C)C=O.Oc1ccccc1
product: CC(C)C(=O)[C@H]1C=C[C@H](O)C=C1
barrier: 238 ± 2 kJ/mol
reaction energy: 46 ± 2 kJ/mol

reactant: CC(C)C=O.Oc1ccccc1
product: CC(C)C(=O)C1C=CCC(O)=C1
barrier: 241 ± 2 kJ/mol
reaction energy: 22 ± 2 kJ/mol

reactant: CC(C)C=O.Oc1ccccc1
product: CCC.O=COc1ccccc1
barrier: 293 ± 2 kJ/mol
reaction energy: -21 ± 2 kJ/mol

* * *

reactant: C=CC(=C)C.c1coc(-c2ccncc2)c1
product: C=C(C)[C@@H]1C[C@H]2C=NC=CC2=C2OC=C[C@H]21
barrier: 155 ± 5 kJ/mol
reaction energy: 31 ± 5 kJ/mol

* * *

reactant: OB(O)c1ccco1.c1ccncc1
product: OB(O)C1=C[C@@H]2[C@@H]3C=C[C@@H](N=C3)[C@@H]2O1
barrier: 160 ± 4 kJ/mol
reaction energy: 54 ± 4 kJ/mol

reactant: OB(O)c1ccco1.c1ccncc1
product: OB(O)[C@@]12OC=C[C@@H]1[C@@H]1C=C[C@H]2C=N1
barrier: 164 ± 4 kJ/mol
reaction energy: 65 ± 4 kJ/mol

reactant: OB(O)c1ccco1.c1ccncc1
product: OB(O)[C@@]12OC=C[C@@H]1[C@H]1C=C[C@@H]2C=N1
barrier: 170 ± 4 kJ/mol
reaction energy: 67 ± 4 kJ/mol

* * *

reactant: COO.NCC=O
product: COOC(O)CN
barrier: 132 ± 2 kJ/mol
reaction energy: -72 ± 2 kJ/mol

reactant: COO.NCC=O
product: CO.O=CC[NH2+][O-]
barrier: 171 ± 2 kJ/mol
reaction energy: -8 ± 2 kJ/mol

reactant: COO.NCC=O
product: NCCOCOO
barrier: 283 ± 2 kJ/mol
reaction energy: -44 ± 2 kJ/mol

* * *

reactant: CSc1csnc1C
product: C=C1NSC=C1SC
barrier: 333 ± 2 kJ/mol
reaction energy: 124 ± 2 kJ/mol

reactant: CSc1csnc1C
product: CSc1[c-][sH+]nc1C
barrier: 346 ± 2 kJ/mol
reaction energy: 298 ± 2 kJ/mol

reactant: CSc1csnc1C
product: C=[S+][C-]1CSN=C1C
barrier: 347 ± 9 kJ/mol
reaction energy: 191 ± 2 kJ/mol